Computed barriers and reaction energies (electronic energies, gas phase; relative to separate molecules; closed-shell steps only)

CC/C(C)=C1/NC(C)[O:1][NH:2][S:3]1>>CC/C(C)=C1/NC(C)[O:1][S:3]1=[NH:2]
broken O1–N2; formed O1–S3
reaction energy -14 ± 1 kcal/mol, Ea = 43 ± 2 kcal/mol

CC/C(C)=C1\SN[O:3][CH:2](C)[NH:1]1>>CC/C(C)=C(SN[OH:3])/[N:1]=[CH:2]/C
broken N1–H4, C2–O3; formed O3–H4
reaction energy 8 ± 1 kcal/mol, Ea = 62 ± 1 kcal/mol

O1[C@H]2[C@@H]1[BH:1]2.O=C1O[N:2]=C1Cl>>O=C1O[N+:2]([BH-:1]2C3OC32)=C1Cl
formed B1–N2
reaction energy -11 ± 1 kcal/mol, Ea = -1 ± 1 kcal/mol

O1[C@H]2[C@@H]1[BH:1]2.O=C1C(Cl)=N[O:2]1>>O=C1C(Cl)=N[O+:2]1[BH-:1]1C2OC21
formed B1–O2
reaction energy 9 ± 1 kcal/mol, Ea = 10 ± 1 kcal/mol

O1[C@@H]2[BH:1][C@H:2]12.O=C1C(Cl)=[N:4][O:3]1>>O=C1C(Cl)=[N:4][C@H:2]2O[C@H]2[BH:1][O:3]1
broken B1–C2, O3–N4; formed B1–O3, C2–N4
reaction energy -132 ± 1 kcal/mol, Ea = 25 ± 2 kcal/mol

C/[CH:1]=C(/C=N\[CH3:2])C(=O)ON>>C[CH2:1]/C(=C\N=[CH2:2])C(=O)ON
broken C2–H3; formed C1–H3
reaction energy -5 ± 1 kcal/mol, Ea = 33 ± 1 kcal/mol

C/N=C\C(=C\[CH3:1])C(ON)=[O:2]>>C/N=C\C(C=[CH2:1])=C(/ON)[OH:2]
broken C1–H3; formed O2–H3
reaction energy 20 ± 1 kcal/mol, Ea = 43 ± 1 kcal/mol

C/[CH:1]=[C:2](C(=O)ON)/[CH:3]=N\[CH3:4]>>C[C@@H:1]1[C@H:2](C(=O)ON)[C@H:3]1N=[CH2:4]
broken C4–H5; formed C1–C3, C2–H5
reaction energy 2 ± 1 kcal/mol, Ea = 63 ± 1 kcal/mol

C/C=C(C(=O)ON)/[CH:1]=[N:2]\C>>C/C=C(\C(=O)ON)[C:1][NH:2]C
broken C1–H3; formed N2–H3
reaction energy 24 ± 1 kcal/mol, Ea = 78 ± 1 kcal/mol